Isomers by computed energy, kcal/mol (gas phase, electronic energies; best shapes found; from a machine-learned potential, ±0.8 kcal/mol)

| isomer | energy |
|---|---|
| O=C(O)CP(=O)(O)O | 0.0 |
| O=P(O)(O)C=C(O)O | 12.0 |
| O=C1CP(O)(O)(O)O1 | 17.2 |

| isomer | energy |
|---|---|
| CC(N)([O-])Cc1ccncc1 | 0.0 |
| CC(N)(O)C=C1C=C[N-]C=C1 | 3.6 |
| CC(N)(O)CC1=C=C[N-]C=C1 | 14.7 |
| [CH2-]C(N)(O)Cc1ccncc1 | 29.8 |